Lowest calculated barriers found (electronic energies, gas phase; products apart; machine-learned potential, ±0.7 kcal/mol)

reactant: C[C@]1(O)O[C@@H]2C[C@@H](F)[C@@H]2S1
product: CC(=O)S[C@@H]1[C@H](O)C[C@H]1F
barrier: 44.2 kcal/mol
reaction energy: -1.7 kcal/mol

reactant: C[C@]1(O)O[C@@H]2C[C@@H](F)[C@@H]2S1
product: C.O=C1O[C@@H]2C[C@@H](F)[C@@H]2S1
barrier: 84.8 kcal/mol
reaction energy: -2.8 kcal/mol

* * *

reactant: C/C(NS)=C(/S)N([SiH3])C(F)=S
product: C/C(=[NH+]/[S-])C(S)N([SiH3])C(F)=S
barrier: 30.9 kcal/mol
reaction energy: 2.0 kcal/mol

reactant: C/C(NS)=C(/S)N([SiH3])C(F)=S
product: CC(=N)C(=S)N([SiH3])C(F)=S.S
barrier: 37.1 kcal/mol
reaction energy: 4.8 kcal/mol

reactant: C/C(NS)=C(/S)N([SiH3])C(F)=S
product: C/C(NS)=C(/[S-])[NH+]([SiH3])C(F)=S
barrier: 49.6 kcal/mol
reaction energy: 47.0 kcal/mol

* * *

reactant: C=C(N)/C(C)=C(\F)C1BC1
product: C=C(N)C1(C)BCC=C1F
barrier: 18.7 kcal/mol
reaction energy: -32.8 kcal/mol

reactant: C=C(N)/C(C)=C(\F)C1BC1
product: C=C(N)C1=C(F)CCBC1
barrier: 19.6 kcal/mol
reaction energy: -40.5 kcal/mol

reactant: C=C(N)/C(C)=C(\F)C1BC1
product: C=C(N)C(=C)/C(F)=C/BC
barrier: 43.5 kcal/mol
reaction energy: -27.3 kcal/mol